Addition, calculated (electronic energies, gas phase; relative to separate molecules; closed-shell steps only; ±4 kJ/mol)

(barrier, reaction energy; kJ/mol)
CSCC(=S)S.SC1=CCSS1 | CSCC(S)(S)C1CSSC1=S | 88 | -81
BrC1=NCCC1.CC1=CN(S)C1 | CC1=CN(SC2(Br)CCCN2)C1 | 111 | -90
C=C=CNN.FC1=NOCB1 | C#CC(NN)[N+]1=C(F)[BH2-]CO1 | 124 | +14
C[C@H]1S[C@@]1(C)P.S=C(Br)C1CP1 | C[C@H]1S[C@@]1(C)PS[C@H](Br)[C@@H]1CP1 | 149 | -126
CC(=O)Oc1ccco1.[CH2-][S+](C)C | CC(=O)O[C@H]1C=C[C@H]([CH-][S+](C)C)O1 | 171 | -70
CN1NC1(C)S.CP/C=C/CO | CPC[C@H](CO)S[C@@]1(C)NN1C | 190 | -99
C=C(O)C(F)F.NCC(N)SN | C[C@](O)(C(F)F)[C@H](N)[C@H](N)SN | 193 | -105
C=C(N)NCF.C=NCC(O)O | C=C(N)N(CF)CNCC(O)O | 221 | -56
C#C/C(C)=N/O.FCC1(S)CC1 | CC(=C=CC(F)C1(S)CC1)NO | 309 | -56